Computed reactions and barriers (electronic energies, gas phase; reactants and products apart; closed-shell steps only)

F[C@]1(Br)N2[C@@H:3]([O:2][F:1])[C@H:4]21>>F[C@]1(Br)N([CH:3]=[O:2])[C@H:4]1[F:1]
broken F1–O2, C3–C4; formed F1–C4
barrier 30.8 ± 2.1 kcal/mol; ΔE -105.8 ± 0.6 kcal/mol

F[C@]1(Br)N2[C@@H:3]([O:2][F:1])[C@H:4]21>>F[C@]1(Br)N2[C@@H:3]([F:1])[O:2][C@H:4]21
broken F1–O2, C3–C4; formed F1–C3, O2–C4
barrier 32.6 ± 0.6 kcal/mol; ΔE -80.9 ± 0.6 kcal/mol

F[C@@]1(Br)[C@@H:3]2[C@H:2]([O:1]F)[N:4]12>>F[C@@]1(Br)[C@H:3]([O:1]F)[CH:2]=[N:4]1
broken O1–C2, C3–N4; formed O1–C3
barrier 43.2 ± 2.1 kcal/mol; ΔE -24.9 ± 0.6 kcal/mol

C1CC([CH2:2][OH:1])=C([OH:3])S1>>C1CC(=[CH2:2])C(=[O:3])S1.[OH2:1]
broken O1–C2, O3–H4; formed O1–H4
barrier 29.3 ± 0.6 kcal/mol; ΔE -6.7 ± 0.6 kcal/mol

O[CH2:1]C1=C([OH:2])SCC1>>O/[CH:1]=C1/CCSC1=[O:2].[H:3][H:4]
broken C1–H3, O2–H4; formed H3–H4
barrier 54.1 ± 0.6 kcal/mol; ΔE 5.7 ± 0.6 kcal/mol

OC[C:1]1=C([OH:2])SCC1>>OC[CH:1]1CCSC1=[O:2]
broken O2–H3; formed C1–H3
barrier 57.9 ± 0.6 kcal/mol; ΔE -17.9 ± 0.6 kcal/mol

OC[C:1]1=C(O)[S:2][CH2:3]C1>>OC[C:1]1(C(O)=[S:2])C[CH2:3]1
broken S2–C3; formed C1–C3
barrier 59.1 ± 2.1 kcal/mol; ΔE 7.2 ± 0.6 kcal/mol

OCC1=[C:1]([OH:2])[S:3]CC1>>OCC(CC[SH:3])=[C:1]=[O:2]
broken C1–S3, O2–H4; formed S3–H4
barrier 59.7 ± 0.6 kcal/mol; ΔE 13.3 ± 0.6 kcal/mol

OCC1=C(O)[S:1][CH2:2][CH2:3]1>>OC/C(C(O)=[S:1])=[CH:3]/[CH3:2]
broken S1–C2, C3–H4; formed C2–H4
barrier 73.3 ± 0.6 kcal/mol; ΔE 2.7 ± 0.6 kcal/mol

CC(C)(C)[CH2:1]C[C:2](F)=[C:3]=O>>CC(C)(C)[C@H:1]1C[C@@:2]1(F)[CH:3]=O
broken C1–H4; formed C1–C2, C3–H4
barrier 47.6 ± 0.7 kcal/mol; ΔE -5.2 ± 0.7 kcal/mol

CC(C)(C)C[CH2:1][C:2](F)=[C:3]=O>>CC(C)(C)C/[CH:1]=[CH:2]\F.[O+]#[C-:3]
broken C1–H4, C2–C3; formed C2–H4
barrier 69.5 ± 0.8 kcal/mol; ΔE -13.7 ± 0.7 kcal/mol

C[C:1](C)(C)[CH2:2]C[C:3](F)=[C:4]=O>>C[C:1](C)(C)[C:3]1(F)C[CH2:2][C:4]1=O
broken C1–C2; formed C1–C3, C2–C4
barrier 78.4 ± 0.8 kcal/mol; ΔE -18.1 ± 0.7 kcal/mol

CC(C)(C)[CH2:1][CH2:2][C:3](F)=[C:4]=O>>CC(C)(C)[CH2:1][C:3](F)=[CH2:2].[O+]#[C-:4]
broken C1–C2, C3–C4; formed C1–C3
barrier 83.9 ± 0.7 kcal/mol; ΔE -16.5 ± 0.7 kcal/mol

CO[C:2]1=CC(=O)O[C:1]1([O-])[O:3]C>>CO[C:2]1([O:3]C)C=C([O-])O[C:1]1=O
broken C1–O3; formed C2–O3
barrier 20.4 ± 0.4 kcal/mol; ΔE -0.9 ± 0.4 kcal/mol

CCSC(Cl)=[NH:3].CSNC[CH:2]=[CH2:1]>>CCS/C(Cl)=[N:3]/[CH2:1][CH2:2]CNSC
broken N3–H4; formed C1–N3, C2–H4
barrier 58.0 ± 0.9 kcal/mol; ΔE -21.2 ± 0.9 kcal/mol

CCSC(Cl)=[NH:3].CSNC[CH:2]=[CH2:1]>>CCS/C(Cl)=[N:3]\[CH:2](CNSC)[CH3:1]
broken N3–H4; formed C1–H4, C2–N3
barrier 70.6 ± 0.9 kcal/mol; ΔE -18.9 ± 0.8 kcal/mol

CCSC(Cl)=[NH:3].CSNC[CH:2]=[CH2:1]>>CCS/C(Cl)=[N:3]\[CH2:1][CH2:2]CNSC
broken N3–H4; formed C1–N3, C2–H4
barrier 75.3 ± 0.8 kcal/mol; ΔE -16.7 ± 0.8 kcal/mol

CC(=O)OOC(=O)Cc1cc[c:1]([N+:2](=O)[O-:3])cc1>>CC(=O)OOC(=O)Cc1cc[c:1]([O:3][N:2]=O)cc1
broken C1–N2; formed C1–O3
barrier 65.0 ± 1.2 kcal/mol; ΔE 1.8 ± 1.2 kcal/mol

CC(=O)OOC(=O)Cc1ccc([N+](=O)[O-:2])[cH:1]c1>>CC(=O)OOC(=O)CC1=C[CH:1]2C(=[N+]([O-])[O:2]2)C=C1
formed C1–O2
barrier 66.0 ± 1.2 kcal/mol; ΔE 55.6 ± 1.2 kcal/mol